Ring closure (ring of 4): 10 computed examples (gas phase, electronic energies; closed-shell steps only; machine-learned potential, ±0.6 kcal/mol)

barrier, reaction energy in kcal/mol
- C=N/C(CC)=C(C)\C(C)=N\C → CCC1=NCC1(C)/C(C)=N/C: 33.0, -1.6
- CC(C)C(/C=C/O)=C\C=S → CC(C)C1=C[C@H](O)[C@H]1C=S: 33.8, 13.1
- C=CCC(C)=C=NC=C → C=CC/C(C)=C1/CC=N1: 37.2, -3.5
- BCOC(=C)/N=C/C → BCOC1=NC(C)C1: 37.2, -2.2
- C=C/C(C)=C/CBr → CC1=CCC1CBr: 44.1, 8.2
- C=N/C(S)=C(\N)OC → COC1(N)CN=C1S: 45.5, 6.5
- CC(=N)C(C)=C1CC1 → CC1=C(C)C2(CC2)N1: 48.1, 11.2
- C=C1SCSC1=C → C1SC2=C(CC2)S1: 49.1, 13.8
- C=Nc1conc1C → CC1=NOC2CN=C12: 54.2, 42.1
- C#CC1NCN1C → CN1C[NH+]2C=[C-]C12: 61.3, 56.8